Easiest reactions found, calculated (gas phase, no zero-point energy; reactants and products apart)

{"reactant": "C#CCC(=S)Br.CC/N=C1\\NS1", "reactions_kcal_mol": [{"product": "C/C=N/C1(/C=C/CC(=S)Br)NS1", "barrier": 31, "reaction_energy": -51, "error": 1, "type": "addition"}]}

---

{"reactant": "C[C@H](Cl)OP1N[C@H]1C", "reactions_kcal_mol": [{"product": "C[CH-]/[NH+]=P/OC(C)Cl", "barrier": 27, "reaction_energy": 15, "error": 1, "type": "ring opening"}, {"product": "C=COP1NC1C.Cl", "barrier": 42, "reaction_energy": 24, "error": 1, "type": "loss of hydrogen chloride"}, {"product": "C=CNPOC(C)Cl", "barrier": 56, "reaction_energy": -2, "error": 1}, {"product": "CC(O)Cl.CC1N=P1", "barrier": 60, "reaction_energy": 43, "error": 1}, {"product": "CC(=N)POC(C)Cl", "barrier": 64, "reaction_energy": 4, "error": 2}, {"product": "C=CCl.CC1NP1O", "barrier": 69, "reaction_energy": 21, "error": 1}]}

---

{"reactant": "NC1SC/C1=N/C(=O)Cl", "reactions_kcal_mol": [{"product": "Cl.O=C1N=C2CSC2N1", "barrier": 28, "reaction_energy": 2, "error": 1, "type": "loss of hydrogen chloride"}, {"product": "Cl.NC1=C(N=C=O)CS1", "barrier": 36, "reaction_energy": 9, "error": 1, "type": "loss of hydrogen chloride"}, {"product": "NC1=C(/N=C(\\O)Cl)CS1", "barrier": 42, "reaction_energy": 8, "error": 1, "type": "[1,5] hydrogen shift"}, {"product": "N/C=C1/CSOC(Cl)=N1", "barrier": 47, "reaction_energy": 13, "error": 2, "type": "[1,5] shift of a group"}]}

---

{"reactant": "O=C=CC=S", "reactions_kcal_mol": [{"product": "O=C1C=CS1", "barrier": 6, "reaction_energy": 1, "error": 1, "type": "ring closure (ring of 4)"}, {"product": "O=CC=C=S", "barrier": 43, "reaction_energy": 4, "error": 1, "type": "[1,3] hydrogen shift"}, {"product": "O=C=C=CS", "barrier": 45, "reaction_energy": 18, "error": 1, "type": "[1,3] hydrogen shift"}, {"product": "C#COC=S", "barrier": 87, "reaction_energy": 43, "error": 1, "type": "[1,3] shift of a group"}, {"product": "OC#CC=S", "barrier": 96, "reaction_energy": 36, "error": 1}]}

---

{"reactant": "CC1CCCC(N)=N1", "reactions_kcal_mol": [{"product": "CC1CCCC(=N)N1", "barrier": 45, "reaction_energy": 0, "error": 1, "type": "[1,3] hydrogen shift"}, {"product": "C=C.C=C(N)/N=C/C", "barrier": 69, "reaction_energy": 51, "error": 1, "type": "retro-[4+2] cycloaddition"}, {"product": "C=CCCCC(=N)N", "barrier": 70, "reaction_energy": 19, "error": 1}, {"product": "CC1CCC=C([NH3+])[N-]1", "barrier": 77, "reaction_energy": 54, "error": 1, "type": "[1,3] hydrogen shift"}, {"product": "C.NC1=CCCC=N1", "barrier": 79, "reaction_energy": 27, "error": 1, "type": "loss of methane"}, {"product": "CCCC(C)N=C=N", "barrier": 97, "reaction_energy": 19, "error": 1}]}

---

{"reactant": "CC(C)C1NC(=S)O1", "reactions_kcal_mol": [{"product": "CC(C)C=N.O=C=S", "barrier": 34, "reaction_energy": -13, "error": 1, "type": "retro-[2+2] cycloaddition"}, {"product": "CC(C)C=O.N=C=S", "barrier": 42, "reaction_energy": 4, "error": 1, "type": "retro-[2+2] cycloaddition"}]}